Loss of formaldehyde: 10 computed examples (electronic energies, gas phase; products apart, ions in contact; closed-shell steps only)

barrier, reaction energy in kcal/mol
C/N=C(\NC)N(CO)OC>>C=O.CNC(=NOC)NC  19.5 ± 0.7  +16.8 ± 0.7
C[C@]12OCO[C@](N)(CO1)O2>>C=O.CC(=O)OCC(N)=O  29.6 ± 0.7  +0.2 ± 0.7
C=C(CC=N)OCO>>C=O.CC(=O)CC=N  34.0 ± 0.6  +3.7 ± 0.6
CCC(=O)OCF>>C=O.CCC(=O)F  54.7 ± 0.5  +18.7 ± 0.5
COC(C)(F)C(=O)C#N>>C/C(F)=C(/O)C#N.C=O  55.7 ± 0.7  +19.1 ± 0.6
C/C(=N\CN=C=S)NCO>>C/C(N)=N\CN=C=S.C=O  59.7 ± 0.7  +20.7 ± 0.7
COC/[O+]=C(\C)c1ccccn1>>C/[O+]=C(\C)c1ccccn1.C=O  64.7 ± 0.8  +5.7 ± 0.8
C/N=C(\COC)NOC>>C=C(NC)NOC.C=O  65.1 ± 0.6  +12.2 ± 0.6
NC(N)CCCC=O>>C=CCC(N)N.C=O  76.1 ± 0.6  +31.3 ± 0.6
NC([SiH3])CO>>C=O.NC[SiH3]  91.6 ± 0.4  +21.5 ± 0.3